Substituent effects on [R]C1CCC1=O, calculated (gas phase, no zero-point energy; closed-shell steps only; lowest routes found)

R = acetoxy: CC(=O)OC1CCC1=O → CC(=O)OC1(C=O)CC1

barrier, reaction energy (kJ/mol)
2-thienyl: 262 ± 3, 20 ± 3
4-methoxyphenyl: 262 ± 2, 21 ± 2
4-methylphenyl: 271 ± 2, 20 ± 2
phenyl: 276 ± 2, 22 ± 2
4-chlorophenyl: 276 ± 4, 23 ± 4
isopropenyl: 277 ± 1, 22 ± 1
4-(trifluoromethyl)phenyl: 280 ± 4, 22 ± 4
4-cyanophenyl: 283 ± 4, 25 ± 4
propynyl: 291 ± 1, 15 ± 1
acetoxy: 295 ± 2, 25 ± 2
fluoro: 297 ± 2, 23 ± 2
dimethylphosphino: 300 ± 2, 32 ± 2
chloro: 303 ± 2, 25 ± 2
bromo: 308 ± 2, 28 ± 2
tert-butyl: 308 ± 2, 33 ± 2
methyl: 311 ± 1, 20 ± 1
isopropyl: 311 ± 1, 24 ± 1
ethyl: 312 ± 1, 20 ± 1
cyclobutyl: 314 ± 2, 25 ± 2
aminomethyl: 317 ± 2, 21 ± 2
2-oxopropyl: 320 ± 2, 23 ± 2
propargyl: 322 ± 1, 18 ± 1
cyano: 323 ± 9, 18 ± 2
acetyl: 324 ± 1, 24 ± 1
methoxymethyl: 331 ± 1, 21 ± 1
chloromethyl: 335 ± 2, 23 ± 2
fluoromethyl: 336 ± 2, 21 ± 2